Computed reactions and their energies (gas phase, electronic energies; reactants and products apart; closed-shell steps only)

Reactions of COP(=O)(OC)OCC(C)=O
- COP1(O)(OC)OC=C(C)O1: reaction energy 18.4 ± 0.8 kcal/mol
- C=C1COP(O)(OC)(OC)O1: reaction energy 21.5 ± 0.8 kcal/mol
- C=C(O)COP(=O)(OC)OC: reaction energy 12.2 ± 0.8 kcal/mol  ([1,3] hydrogen shift)
- COP12(OC)OCC(CO1)O2: reaction energy 27.2 ± 0.8 kcal/mol
- CCC(=O)COP(=O)(O)OC: reaction energy -13.5 ± 0.8 kcal/mol
- C.COP(=O)(OC)OC=C=O: reaction energy 38.0 ± 0.8 kcal/mol  (loss of methane)
- C=O.CO[PH](=O)OCC(C)=O: reaction energy 43.4 ± 0.8 kcal/mol  (loss of formaldehyde)

---

Reactions of CCOP(=O)(OC)OC
- C=C.COP(=O)(O)OC: reaction energy 17.1 ± 0.6 kcal/mol  (loss of ethylene)
- COP1(O)(OC)CCO1: reaction energy 35.5 ± 0.6 kcal/mol
- COP1(O)(OC)OC1C: reaction energy 47.5 ± 0.6 kcal/mol
- C=O.CCO[PH](=O)OC: reaction energy 44.4 ± 0.6 kcal/mol  (loss of formaldehyde)

---

Reactions of COP(=O)(OC)OCB(O)O
- COP1(O)(OC)OCB(O)O1: reaction energy 16.4 ± 0.8 kcal/mol
- COP1(O)(OC)OC1B(O)O: reaction energy 46.8 ± 0.8 kcal/mol
- COP1(O)(OCB(O)O)CO1: reaction energy 51.0 ± 0.8 kcal/mol
- COP(=O)(OC)OC.O=BO: reaction energy 26.9 ± 0.8 kcal/mol

---

Reactions of Fc1ccc[nH]1.c1ccncc1
- FC1=C[C@@H]2[C@@H]3C=C[C@@H](N=C3)[C@@H]2N1: reaction energy 12.1 ± 0.9 kcal/mol  ([4+2] cycloaddition)
- F[C@@]12NC=C[C@@H]1[C@H]1C=C[C@@H]2C=N1: reaction energy 6.6 ± 0.9 kcal/mol  ([4+2] cycloaddition)
- F[C@@]12C=C[C@@H](N1)[C@@H]1C=CN=C[C@@H]12: reaction energy 19.5 ± 0.8 kcal/mol  ([4+2] cycloaddition)
- FC1=C[C@@H]([C@H]2CC=CC=N2)C=N1: reaction energy 18.6 ± 0.9 kcal/mol  (addition)
- FC1=C[C@@H]([C@@H]2C=NC=CC2)C=N1: reaction energy 21.2 ± 0.9 kcal/mol  (addition)
- FC1=C[C@@H]([C@H]2C=CC=NC2)C=N1: reaction energy 21.3 ± 0.9 kcal/mol  (addition)
- FC1=C[C@@H]([C@@H]2C=CC=NC2)C=N1: reaction energy 21.1 ± 0.9 kcal/mol  (addition)

---

Reactions of O=C=NC1=C2NC2S1
- O=C=Nc1[c-][nH+]cs1: reaction energy -60.1 ± 0.6 kcal/mol  (ring opening)
- O=C=NC(=S)C1=CN1: reaction energy -23.0 ± 0.6 kcal/mol  (ring opening)

---

Reactions of FC1CCC1=C=C1CCCO1
- CCC(F)C#CC1=CCCO1: reaction energy -6.0 ± 0.8 kcal/mol
- FC1CC/C1=C\[C-]1CCC=[O+]1: reaction energy 23.8 ± 2.1 kcal/mol  ([1,4] hydrogen shift)
- FC1=C(/C=C2/CCCO2)CC1: reaction energy -19.5 ± 0.8 kcal/mol  ([1,3] hydrogen shift)
- CCCOC#CC1=CCC1F: reaction energy 25.1 ± 0.8 kcal/mol

---

Reactions of C#[N+][O-].c1c[nH]c(-c2cccs2)c1
- [O-]/N=C\[s+]1cccc1-c1ccc[nH]1: reaction energy 21.3 ± 1.0 kcal/mol  (addition)
- C#N.[O-][NH+]1C=CC=C1c1cccs1: reaction energy 29.2 ± 0.9 kcal/mol  (substitution at oxygen)

---

Reactions of C#[N+][O-].CC(=O)Cc1ccc[nH]1
- CC1(Cc2ccc[nH]2)OC=NO1: reaction energy -36.3 ± 0.8 kcal/mol  ([3+2] cycloaddition)

---

Reactions of COP(=O)(OC)OCS(C)=O
- [CH2-][S+]1COP(O)(OC)(OC)O1: reaction energy 36.9 ± 0.8 kcal/mol
- COP(=O)(OC)O[CH-][S+](C)O: reaction energy 32.7 ± 0.8 kcal/mol  ([1,3] hydrogen shift)
- [CH2-][S+](O)COP(=O)(OC)OC: reaction energy 30.4 ± 0.8 kcal/mol  ([1,3] hydrogen shift)
- CCS(=O)OP(=O)(OC)OC: reaction energy -11.1 ± 0.8 kcal/mol
- CO[S+](C)COP(=O)([O-])OC: reaction energy 21.7 ± 0.8 kcal/mol  ([1,6] shift of a group)

---

Reactions of C=CC1(C(=C)C)CSC1
- C[C@@]12CC[C@@H]1C21CSC1: reaction energy 10.3 ± 0.6 kcal/mol
- C=C1CC(C)C12CSC2: reaction energy 2.5 ± 0.6 kcal/mol
- C=C1CCCC12CSC2: reaction energy -17.3 ± 0.6 kcal/mol
- C#C.CC(C)=C1CSC1: reaction energy 36.2 ± 0.6 kcal/mol  (loss of acetylene)
- CC1=CCCC12CSC2: reaction energy -20.6 ± 0.6 kcal/mol

---

Reactions of O=C(Cc1cccs1)SCCO
- OC1(Cc2cccs2)OCCS1: reaction energy 1.3 ± 0.8 kcal/mol
- O=C(Cc1cccs1)OCCS: reaction energy -4.8 ± 0.8 kcal/mol
- C=CO.OC(=S)Cc1cccs1: reaction energy 25.3 ± 0.8 kcal/mol
- OCCS/C(O)=C/c1cccs1: reaction energy 11.8 ± 0.8 kcal/mol  ([1,3] hydrogen shift)
- C=O.CSC(=O)Cc1cccs1: reaction energy 19.8 ± 0.8 kcal/mol  (loss of formaldehyde)

---

Reactions of C=[N+]=[N-].CC(=O)c1ccc[nH]1
- CC1(c2ccc[nH]2)CN=NO1: reaction energy -1.5 ± 0.8 kcal/mol  ([3+2] cycloaddition)
- CC(=O)[C@@]12N=NC[C@@H]1C=CN2: reaction energy -8.8 ± 0.8 kcal/mol  ([3+2] cycloaddition)
- CC1(c2ccc[nH]2)N=NCO1: reaction energy -14.4 ± 0.8 kcal/mol  ([3+2] cycloaddition)
- CC(=O)[C@@]12CN=N[C@@H]1C=CN2: reaction energy -8.6 ± 0.8 kcal/mol  ([3+2] cycloaddition)
- CC(=O)C1=C[C@@H]2N=NC[C@@H]2N1: reaction energy -10.4 ± 0.8 kcal/mol  ([3+2] cycloaddition)
- CC1(c2ccc[nH]2)CO1.N#N: reaction energy -41.2 ± 0.8 kcal/mol
- C=NN(C(C)=O)c1ccc[nH]1: reaction energy -18.7 ± 0.8 kcal/mol